Calculated reaction path (gas phase, electronic energies; machine-learned potential, ±0.5 kcal/mol)

C=COC(=O)Cc1ccco1 → C#C.O=C(O)Cc1ccco1 (loss of acetylene)

Start (Å)
C 0.918 0.102 0.700
C -0.035 -1.005 0.293
O -1.158 -0.851 -0.092
O 0.585 -2.199 0.460
C -0.031 -3.406 0.184
C -1.261 -3.653 -0.250
C 0.524 1.424 0.163
C -0.066 2.519 0.702
C -0.198 3.469 -0.362
C 0.323 2.874 -1.460
O 0.772 1.625 -1.161
H 1.922 -0.168 0.378
H 0.927 0.137 1.790
H 0.678 -4.195 0.378
H -1.992 -2.894 -0.457
H -1.511 -4.692 -0.401
H -0.377 2.631 1.725
H -0.621 4.456 -0.313
H 0.451 3.185 -2.480

Saddle point (Å), 57.5 kcal/mol above the start
C 1.017 0.136 0.791
C 0.284 -1.117 0.367
O -0.929 -0.994 -0.021
O 0.888 -2.209 0.450
C -0.070 -3.749 0.052
C -1.259 -3.530 -0.303
C 0.489 1.381 0.187
C -0.207 2.434 0.680
C -0.438 3.315 -0.426
C 0.136 2.724 -1.500
O 0.710 1.543 -1.147
H 2.071 -0.009 0.561
H 0.926 0.199 1.876
H 0.796 -4.333 0.280
H -1.274 -2.028 -0.212
H -2.033 -4.222 -0.585
H -0.523 2.563 1.700
H -0.960 4.255 -0.419
H 0.225 2.998 -2.534

Product (Å), +21.5 kcal/mol from the start
C 1.258 0.278 0.977
C 0.732 -1.073 0.546
O -0.573 -1.048 0.256
O 1.408 -2.070 0.505
C -0.761 -4.178 -0.417
C -1.920 -4.038 -0.713
C 0.630 1.437 0.302
C -0.151 2.459 0.732
C -0.444 3.257 -0.421
C 0.182 2.655 -1.459
O 0.846 1.544 -1.039
H 2.335 0.263 0.825
H 1.077 0.363 2.049
H 0.267 -4.256 -0.149
H -0.836 -1.950 0.011
H -2.942 -3.933 -0.979
H -0.480 2.620 1.743
H -1.036 4.153 -0.467
H 0.257 2.876 -2.506

Bond lengths, start to saddle to product (Å; atoms in order): O4–C5 1.38, 1.86, 3.16; C6–H15 1.07, 1.51, 2.46; O3–H15 2.24, 1.11, 0.97


O[C@]1(NF)N[C@@H]1S → NC(O)(C=S)NF

Start (Å)
O -0.841 0.531 -1.342
C -0.455 -0.143 -0.216
N -0.938 -1.480 -0.144
F -0.272 -2.199 -1.182
N -0.478 0.567 1.054
C 0.813 0.130 0.487
S 1.881 1.421 -0.135
H -0.211 1.249 -1.485
H -1.893 -1.479 -0.497
H -0.741 -0.063 1.805
H 1.317 -0.707 0.951
H 1.415 2.366 0.687

Saddle point (Å), 30.6 kcal/mol above the start
O -0.661 0.606 -1.374
C -0.323 -0.089 -0.265
N -1.023 -1.318 -0.079
F -0.443 -2.227 -1.007
N -0.223 0.641 1.035
C 1.000 0.020 0.375
S 1.891 1.497 -0.071
H 0.090 1.203 -1.556
H -1.954 -1.202 -0.476
H -0.639 0.180 1.839
H 1.453 -0.849 0.828
H 0.431 1.732 0.736

Product (Å), -15.7 kcal/mol from the start
O -0.474 0.997 -1.030
C -0.141 0.139 -0.002
N -0.681 -1.212 -0.193
F -0.085 -1.716 -1.386
N -0.710 0.644 1.222
C 1.362 -0.003 0.190
S 2.463 0.713 -0.734
H 0.343 1.227 -1.498
H -1.646 -1.077 -0.495
H -0.950 -0.098 1.864
H 1.636 -0.629 1.035
H -1.520 1.208 1.009

Changing bonds at start, saddle and product (Å; atoms numbered as listed): N5–C6 1.48, 1.52, 2.40; S7–H12 1.34, 1.69, 4.38; N5–H12 2.64, 1.31, 1.01


C=COC(=O)CC(F)F → C#C.O=C(O)CC(F)F (loss of acetylene)

Start (Å)
C 0.343 0.176 1.599
C 0.164 0.598 0.159
O 0.859 1.397 -0.400
O -0.891 -0.046 -0.380
C -1.263 0.104 -1.707
C -0.716 0.849 -2.660
C 0.971 -1.194 1.735
F 0.131 -2.162 1.296
F 2.096 -1.268 0.980
H -0.618 0.158 2.109
H 0.999 0.900 2.074
H -2.125 -0.519 -1.882
H 0.142 1.477 -2.518
H -1.184 0.798 -3.632
H 1.241 -1.424 2.764

Saddle point (Å), 57.7 kcal/mol above the start
C 0.343 0.178 1.554
C -0.070 0.408 0.122
O 0.672 1.189 -0.569
O -1.096 -0.158 -0.311
C -1.516 0.107 -2.113
C -0.721 0.885 -2.702
C 1.077 -1.132 1.734
F 0.268 -2.179 1.448
F 2.134 -1.199 0.888
H -0.545 0.159 2.183
H 1.002 0.986 1.863
H -2.349 -0.553 -1.996
H 0.207 1.196 -1.589
H -0.706 1.220 -3.724
H 1.448 -1.261 2.750

Product (Å), +21.4 kcal/mol from the start
C 0.284 0.067 1.782
C -0.333 0.157 0.406
O 0.444 0.838 -0.443
O -1.396 -0.324 0.113
C -1.486 0.441 -2.964
C -0.772 1.148 -3.629
C 1.136 -1.171 1.948
F 0.391 -2.288 1.771
F 2.124 -1.197 1.019
H -0.518 0.025 2.514
H 0.911 0.936 1.968
H -2.086 -0.172 -2.335
H 0.005 0.842 -1.311
H -0.157 1.768 -4.234
H 1.598 -1.224 2.932

Bond lengths, start to saddle to product (Å; atoms in order): O4–C5 1.39, 1.87, 3.17; C6–H13 1.07, 1.48, 2.46; O3–H13 2.24, 1.12, 0.97